Computed reactions, easiest found (electronic energies, gas phase; relative to separate molecules; products apart, ions in contact; closed-shell steps only; machine-learned potential)

Reactions of C=C/C(=C/C)NN
* CC1CC=C1NN, Ea = 1.80 ± 0.02 eV; reaction energy 0.21 ± 0.02 eV  (ring closure (ring of 4))
* C=CC(=N)C=C.N, Ea = 2.32 ± 0.02 eV; reaction energy -0.42 ± 0.02 eV  (loss of ammonia)
* C/C=C1\NNC1C, Ea = 3.51 ± 0.02 eV; reaction energy 0.26 ± 0.02 eV

* * *

Reactions of CC[C@@H](F)[C@]1(O)CO1
* CCC(F)C(=O)CO, Ea = 1.70 ± 0.02 eV; reaction energy -0.86 ± 0.02 eV

* * *

Reactions of C=C1CNC=C1CO
* CC1=C(C[O-])C=[NH+]C1, Ea = 2.24 ± 0.02 eV; reaction energy 2.08 ± 0.03 eV  ([1,5] hydrogen shift)
* C=C1C=CNC1.C=O, Ea = 3.06 ± 0.03 eV; reaction energy 0.90 ± 0.02 eV  (loss of formaldehyde)
* CC1=C(CO)C=NC1, Ea = 3.53 ± 0.03 eV; reaction energy -0.35 ± 0.02 eV  ([1,5] hydrogen shift)
* C1=C2COCC2CN1, Ea = 4.05 ± 0.03 eV; reaction energy 0.25 ± 0.02 eV

* * *

Reactions of CSSC(F)C#CCO
* CSSC(=C=CF)CO, Ea = 1.85 ± 0.03 eV; reaction energy -0.03 ± 0.03 eV  ([1,3] shift of a group)
* CSSC=C=C(F)CO, Ea = 2.46 ± 0.03 eV; reaction energy -0.06 ± 0.03 eV  ([1,3] shift of a group)
* CSSC=C=C=CO.F, Ea = 2.95 ± 0.03 eV; reaction energy 0.49 ± 0.03 eV  (loss of hydrogen fluoride)
* C=C=C(O)C(F)SSC, Ea = 2.96 ± 0.03 eV; reaction energy -0.18 ± 0.03 eV  ([1,3] shift of a group)
* C=S.OCC#CC(F)S, Ea = 3.28 ± 0.03 eV; reaction energy 1.46 ± 0.03 eV
* CSSC(F)/C=C1\CO1, Ea = 3.59 ± 0.03 eV; reaction energy 0.08 ± 0.03 eV
* C#CC(F)SSC.C=O, Ea = 3.70 ± 0.03 eV; reaction energy 0.89 ± 0.03 eV  (loss of formaldehyde)

* * *

Reactions of [N-]=[N+]=NC(=O)[C@@H]1CCC[C@@H]1C(=O)O
* O=C(O)[C@H]1CCC[C@H]1c1nnno1, Ea = 0.82 ± 0.04 eV; reaction energy 0.58 ± 0.04 eV  (ring closure (ring of 5))
* N#N.O=C=N[C@@H]1CCC[C@@H]1C(=O)O, Ea = 1.23 ± 0.04 eV; reaction energy -2.35 ± 0.04 eV  (loss of nitrogen)
* O=C=C1CCCC1C(=O)O.[N-]=[N+]=N, Ea = 2.39 ± 0.04 eV; reaction energy 1.57 ± 0.04 eV
* O=C1N=NN(O)C(=O)[C@H]2CCC[C@@H]12, Ea = 4.91 ± 0.04 eV; reaction energy 2.52 ± 0.04 eV

* * *

Reactions of COP(=O)(OC)O[C@@H]1CCC[C@H]1Cl
* COP(=O)(OC)OC1=CCCC1.Cl, Ea = 2.67 ± 0.04 eV; reaction energy 0.84 ± 0.04 eV  (loss of hydrogen chloride)
* COP1(O)(O[C@@H]2CCC[C@H]2Cl)CO1, Ea = 3.06 ± 0.04 eV; reaction energy 2.10 ± 0.04 eV
* CO[PH]1(OC)OC2CCC(Cl)C2O1, Ea = 5.24 ± 0.05 eV; reaction energy 1.82 ± 0.04 eV
* CO[PH]1(OC)OC2CCC(O1)C2Cl, Ea = 5.52 ± 0.05 eV; reaction energy 2.32 ± 0.04 eV

* * *

Reactions of C=C1CN=C1F.O/C=C1\CN1
* O[C@@H](C[C@H]1CN=C1F)C1=NC1, Ea = 0.94 ± 0.03 eV; reaction energy -1.44 ± 0.03 eV  (addition)
* C[C@@]1([C@]2(C=O)CN2)CN=C1F, Ea = 1.04 ± 0.03 eV; reaction energy -2.24 ± 0.03 eV  (addition)
* CC1=C(F)[N-]C1.O=CC1=[NH+]C1, Ea = 2.20 ± 0.03 eV; reaction energy 1.34 ± 0.09 eV  (hydrogen transfer between molecules)
* FC1=NCC1CO/C=C1\CN1, Ea = 2.34 ± 0.03 eV; reaction energy -0.72 ± 0.03 eV  (addition)

* * *

Reactions of CC(=C=CN)C(C)N
* CC#CCN.CC=N, Ea = 2.28 ± 0.02 eV; reaction energy 0.90 ± 0.02 eV
* C/C(=C\C=N)C(C)N, Ea = 2.28 ± 0.02 eV; reaction energy -0.74 ± 0.02 eV  ([1,3] hydrogen shift)
* C=CN.CC#CCN, Ea = 2.69 ± 0.03 eV; reaction energy 1.03 ± 0.02 eV
* C#C/C(C)=C(\C)N.N, Ea = 2.77 ± 0.02 eV; reaction energy 0.33 ± 0.02 eV  (loss of ammonia)
* C=CC(C)=C=CN.N, Ea = 3.05 ± 0.02 eV; reaction energy 0.59 ± 0.02 eV  (loss of ammonia)
* CC1=C[C@@H](N)N[C@H]1C, Ea = 3.36 ± 0.02 eV; reaction energy -1.17 ± 0.02 eV